Lowest calculated barriers found (electronic energies, gas phase; products apart; closed-shell steps only; machine-learned potential)

C[C@@H]1N[C@@H](F)[C@H]1NS

| product | reaction energy (eV) | barrier (eV) | kind |
|---|---|---|---|
| C[C@@H]1N=C[C@H]1NS.F | +0.72 ± 0.02 | 1.96 ± 0.02 | loss of hydrogen fluoride |
| C[C@@H](S)N[C@@H](F)C=N | -0.65 ± 0.02 | 2.86 ± 0.09 |  |
| C[C@@H]1N[C@@H](F)C1=N.S | +0.31 ± 0.02 | 2.92 ± 0.09 | loss of hydrogen sulfide |


CNSC(=O)O

| product | reaction energy (eV) | barrier (eV) | kind |
|---|---|---|---|
| CNS.O=C=O | -0.06 ± 0.02 | 1.96 ± 0.02 | loss of carbon dioxide |
| C=N.OC(O)=S | +0.84 ± 0.02 | 2.65 ± 0.02 |  |
| CN=S.O.[C-]#[O+] | +2.17 ± 0.09 | 2.70 ± 0.02 |  |


[BH3-][O+](C)C(=O)C#C

| product | reaction energy (eV) | barrier (eV) | kind |
|---|---|---|---|
| BOC.C#CC=O | -0.87 ± 0.02 | 0.88 ± 0.02 |  |
| BOC.C=C=C=O | -0.92 ± 0.02 | 1.01 ± 0.02 |  |
| [BH3-]/[O+]=C(\C#C)OC | -0.25 ± 0.02 | 2.09 ± 0.02 | [1,3] shift of a group |
| C=C=C=O.[BH3-][O+]=C | +1.12 ± 0.02 | 2.12 ± 0.02 |  |
| BOC(=O)C#C.C | -1.72 ± 0.02 | 2.40 ± 0.03 | loss of methane |


CN(CCCC=O)C(C)(C)S

| product | reaction energy (eV) | barrier (eV) | kind |
|---|---|---|---|
| CN(CC/C=C\O)C(C)(C)S | +0.16 ± 0.03 | 3.15 ± 0.03 | [1,3] hydrogen shift |
| C.CC(=S)N(C)CCCC=O | +0.04 ± 0.03 | 3.27 ± 0.04 | loss of methane |


CC(N)(F)/N=C(\O)Br

| product | reaction energy (eV) | barrier (eV) | kind |
|---|---|---|---|
| C/C(N)=N\C(=O)Br.F | -0.16 ± 0.02 | 0.29 ± 0.02 | loss of hydrogen fluoride |


CC(/C=C\O)=C(\F)CSF

| product | reaction energy (eV) | barrier (eV) | kind |
|---|---|---|---|
| C/C(=C/C=O)C(F)CSF | -0.29 ± 0.03 | 1.09 ± 0.03 | [1,5] hydrogen shift |
| CC(/C=C\O)=C(\F)C=S.F | -0.14 ± 0.03 | 2.26 ± 0.03 | loss of hydrogen fluoride |


CC1[SiH2]/C1=C(/O)C=O

| product | reaction energy (eV) | barrier (eV) | kind |
|---|---|---|---|
| C/C=C1/[SiH2]OC=C1O | -1.78 ± 0.02 | 0.76 ± 0.03 | [1,5] shift of a group |
| C[C@@H]1[SiH-][C@H]1C(=[OH+])C=O | +0.44 ± 0.02 | 1.72 ± 0.03 | [1,2] hydrogen shift |


CP(C)OCC(N)S

| product | reaction energy (eV) | barrier (eV) | kind |
|---|---|---|---|
| CP(C)OCC([NH3+])[S-] | +0.77 ± 0.02 | 1.34 ± 0.02 | [1,3] hydrogen shift |
| CP(C)OCC=N.S | +0.82 ± 0.02 | 1.97 ± 0.02 | loss of hydrogen sulfide |
| CP(C)O/C=C\N.S | +0.71 ± 0.02 | 2.18 ± 0.02 | loss of hydrogen sulfide |
| CP(C)OC(N)CS | -0.26 ± 0.02 | 2.41 ± 0.02 |  |
| CP(C)O[CH-]C([NH3+])S | +2.88 ± 0.02 | 3.10 ± 0.02 | [1,3] hydrogen shift |